Easiest reactions found, calculated (gas phase, electronic energies; relative to the pair in contact; products in contact; ±0.6 kcal/mol)

reaction, barrier, reaction energy (kcal/mol)
C=CC(=O)CO.C=[N+]([O-])[O-]>>C=C/C([O-])=C/O.C=[N+]([O-])O,20.8,16.3
C=CC(=O)CO.C=[N+]([O-])[O-]>>C=CC([O-])(O)CC[N+](=O)[O-],38.4,-10.3
C#CCS.C=[N+]([O-])[O-]>>C#CC[S-].C=[N+]([O-])O,2.2,1.4
C#CCS.C=[N+]([O-])[O-]>>C=C(C[S-])O[N+](=C)[O-],30.6,-13.2
C#CCS.C=[N+]([O-])[O-]>>C#C.O=[N+]([O-])CC[S-],63.9,-5.5